Isomers by computed energy, kcal/mol (gas phase, electronic energies; best shapes found; from a machine-learned potential, ±0.6 kcal/mol)

| isomer | energy |
|---|---|
| CO[C@H](Cl)[C@@H](C)C(P)=S | 0.0 |
| CO[C@H](Cl)[C@H](C)C(=P)S | 1.0 |
| COC(Cl)/C(C)=C(/P)S | 5.7 |
| COC(Cl)/C(C)=C(/[PH-])[SH2+] | 58.7 |

---

| isomer | energy |
|---|---|
| CC1(N)CN=C1ON | 0.0 |
| C=C1CNC1(N)ON | 8.8 |
| CC1=CNC1(N)ON | 10.9 |
| C[C@]12CN[C@@]1(ON)N2 | 24.6 |
| CC1=[NH+][C-](ON)NC1 | 31.5 |

---

| isomer | energy |
|---|---|
| CC(=S)CC(C)C=O | 0.0 |
| C[C@H](C=O)[C@@]1(C)CS1 | 0.8 |
| C/C(C=O)=C(\C)CS | 2.1 |
| C/C(=C\S)C(C)C=O | 3.6 |
| C=C(CS)C(C)C=O | 6.1 |

---

| isomer | energy |
|---|---|
| CCCC1=CC(=N)C(O)N1 | 0.0 |
| CCC/C(N)=C/C(=N)C=O | 1.7 |
| CCCC(=N)CC(=N)C=O | 10.1 |
| C=C(CCC)NC(O)C#N | 12.6 |
| CCCC(=N)/C=C1/NC1O | 39.5 |